Calculated relative energies of isomers, kcal/mol (gas phase, no zero-point energy; best shapes found; machine-learned potential, ±0.6 kcal/mol)

CP/N=C(\Br)C(=O)CF  0.0
CP/N=C(\Br)C1(F)CO1  18.2
C=C(OF)/C(Br)=N/PC  84.0

---

CC/C=C\COS(C)(=O)=O  0.0
CS(=O)(=O)OCCC1CC1  4.9
C=S(=O)(O)OCCC1CC1  53.8

---

C=NOCCC#N  0.0
C=C=NCON=C  28.8
C=NC(=C)CN=O  31.6
C#CN1CNOC1  44.2

---

CS(=O)(=O)OCC[N+](=O)[O-]  0.0
CS(=O)(=O)OC/C=[N+](\[O-])O  12.3
CS(=O)(=O)OC/C=[N+](/[O-])O  15.1